Isomers by computed energy, kcal/mol (electronic energies, gas phase; best shapes found; ±0.5 kcal/mol)

| isomer | energy |
|---|---|
| CC(C)(Cl)C(=O)BO | 0 |
| CC1(C)OC1(Cl)BO | 16 |
| CC(C)(Cl)C1(O)BO1 | 28 |

| isomer | energy |
|---|---|
| C/C(ON)=C(\P)Cl | 0 |
| CC(ON)C(=P)Cl | 0 |
| C[C@@]1(ON)P[C@@H]1Cl | 4 |

| isomer | energy |
|---|---|
| O=CC1C=CN=C1 | 0 |
| C1=COC=CN=C1 | 18 |
| C1=C[C@@H]2[C@@H]3[C@H](O1)N32 | 38 |
| O=C=C[C@@H]1[C@@H]2CN12 | 47 |
| O=C/C=C\N1C=C1 | 75 |

| isomer | energy |
|---|---|
| C=C1PC(=O)N1C(=N)F | 0 |
| CC1=PC(=O)N1C(=N)F | 0 |
| C=C(NC(=N)F)P=C=O | 1 |
| C=C1P=C(O)N1C(=N)F | 17 |
| C#CPC(=O)/N=C(/N)F | 17 |